Calculated reactions, lowest barriers found (gas phase, no zero-point energy; products apart; from a machine-learned potential)

CC/C=C(/C)OCN
→ C=N.CCCC(C)=O: activation energy 150 ± 2 kJ/mol, reaction energy 22 ± 2 kJ/mol
→ C=N.CC/C=C(/C)O: activation energy 208 ± 3 kJ/mol, reaction energy 66 ± 2 kJ/mol
→ CCC(CN)C(C)=O: activation energy 233 ± 2 kJ/mol, reaction energy -72 ± 2 kJ/mol
→ C=C=CCC.NCO: activation energy 335 ± 2 kJ/mol, reaction energy 131 ± 2 kJ/mol

CN(P)C1CN(CO)S1
→ C=O.CN(P)C1CNS1: activation energy 197 ± 3 kJ/mol, reaction energy 96 ± 3 kJ/mol
→ C=NCO.CN(P)C=S: activation energy 217 ± 9 kJ/mol, reaction energy -10 ± 3 kJ/mol
→ CN(P)C(S)C/N=C/O: activation energy 218 ± 9 kJ/mol, reaction energy -98 ± 3 kJ/mol
→ C=NCC(SO)N(C)P: activation energy 316 ± 9 kJ/mol, reaction energy 9 ± 3 kJ/mol